Computed reactions, easiest found (electronic energies, gas phase; products apart)

Reactions of N[C@]1(O)C=N[C@H]1Cl

| product | barrier (kcal/mol) | reaction energy (kcal/mol) |
|---|---|---|
| N/C(O)=C/N=C/Cl | 29.9 ± 0.5 | -17.5 ± 0.5 |
| N.O=C1C=NC1Cl | 43.7 ± 0.5 | 11.4 ± 0.5 |
| C=NC(Cl)C(N)=O | 48.2 ± 0.5 | -26.5 ± 0.5 |
| N=C1C=NC1Cl.O | 60.1 ± 0.5 | 14.5 ± 0.5 |

Reactions of O=C1CCCN1

| product | barrier (kcal/mol) | reaction energy (kcal/mol) |
|---|---|---|
| OC1=NCCC1 | 51.7 ± 0.4 | 11.6 ± 0.4 |
| OC1=CCCN1 | 77.5 ± 0.4 | 27.1 ± 0.4 |
| NCCC=C=O | 83.4 ± 0.4 | 36.0 ± 0.4 |
| N=CCCC=O | 93.6 ± 0.4 | 29.3 ± 0.4 |
| C=CCC(N)=O | 96.0 ± 0.4 | 12.9 ± 0.4 |
| C=CCC(=N)O | 100.3 ± 2.1 | 24.0 ± 0.4 |
| CCCN=C=O | 100.7 ± 0.5 | 10.6 ± 0.4 |
| O=C1CCC=N1.[H][H] | 106.2 ± 0.4 | 39.5 ± 0.4 |
| C=NC(=O)CC | 113.8 ± 0.4 | 25.2 ± 0.4 |

Reactions of CC(=N)C/C(F)=C(/C)N

| product | barrier (kcal/mol) | reaction energy (kcal/mol) |
|---|---|---|
| CC(=N)[C@]1(F)C[C@]1(C)N | 26.3 ± 0.6 | 10.5 ± 0.6 |